Substitution at carbon: 6 computed examples (electronic energies, gas phase; relative to the pair in contact; products in contact; closed-shell steps only)

(barrier, reaction energy; eV)
C=[N+]([O-])[O-].SCCCl>>C=[N+]([O-])OCCS.[Cl-]  2.34 ± 0.02  -0.41 ± 0.02
C=[N+]([O-])[O-].COCCCO>>O=[N+]([O-])CCO.[CH2-]COC  3.51 ± 0.04  2.49 ± 0.09
C=[N+]([O-])[O-].CN(C)/C=C/F>>C=[N+]([O-])OC.C[N-]/C=C/F  2.05 ± 0.03  1.55 ± 0.03
C=[N+]([O-])[O-].COCCCO>>C[O-].O=[N+]([O-])CCCCO  2.04 ± 0.03  0.45 ± 0.03
C=[N+]([O-])[O-].SCCCl>>O=[N+]([O-])CCCCl.[SH-]  1.63 ± 0.02  -0.60 ± 0.03
C=[N+]([O-])[O-].SCCCl>>C=[N+]([O-])OCCCl.[SH-]  1.68 ± 0.03  0.68 ± 0.02